Loss of methanol, calculated barrier and reaction energy (electronic energies, gas phase; products apart; closed-shell steps only; from a machine-learned potential, ±0.6 kcal/mol)

barrier, reaction energy in kcal/mol
- C/N=C(\S)C(C)(O)OC → C/N=C(\S)C(C)=O.CO: 42, 10
- C/N=C(/NC)C(O)OC → C/N=C(\C=O)NC.CO: 49, 15
- CO[C@@]1(N)CSN[C@@H]1C → CC1NSCC1=N.CO: 56, 21
- C#CC(C)/C(COC)=C(/C)S → C#CC(C)C(=C)C(C)=S.CO: 64, 9
- C=N[Si@@H](OC)[C@](C)(OC)SC → C=N[SiH](OC)C(=C)SC.CO: 69, 13
- CC[C@@H](OC)[C@@H](C)OCN → C/C=C/C(C)OCN.CO: 70, 19
- C=C([C@H](C)OC)[C@@H](C)P → C=CC(=C)C(C)P.CO: 71, 17
- CO[C@@H]1C[C@H]1/C=C/C#N → CO.N#C/C=C/C1=CC1: 74, 37
- CC[C@@H](OC)[C@@H](C)OCN → CC/C=C(\C)OCN.CO: 75, 16
- CO[C@]12CC[C@H]1CC2 → C1=C2CCC2C1.CO: 79, 46
- CO[C@@]1(Br)C[C@H]1CF → CO.FCC1C=C1Br: 84, 45
- C/C=N/NC(=N)CO → C/C=N/N=C=N.CO: 97, 27